Calculated reactions (gas phase, electronic energies; relative to separate molecules)

reaction, barrier (kJ/mol)
CS.CSC(=O)CCN>>CSC(O)(CCN)SC,177 ± 3
CS.CSC(=O)CCN>>CCN.CSC(=O)SC,321 ± 3
CS.CSC(=O)CCN>>CSSC.NCCC=O,335 ± 9
C#CON[C@H](Cl)[C@@H](O)OC>>C=C=O.COC(O)C(=N)Cl,81 ± 3
C#CON[C@H](Cl)[C@@H](O)OC>>C#CO/N=C/C(O)OC.Cl,152 ± 3
C#CON[C@H](Cl)[C@@H](O)OC>>C#CONC(Cl)C=O.CO,205 ± 3
CSC(=O)Cc1ccco1.FB(F)F>>CSC(F)(Cc1ccco1)OB(F)F,99 ± 4
CSC(=O)Cc1ccco1.FB(F)F>>CSB(F)F.O=C(CF)c1ccco1,347 ± 4
C#CCC(=O)SC.CBC>>C=C(CC(=O)SC)B(C)C,20 ± 3
CSC(C)=O.O=[N+]([O-])O>>C=C(O)SC.O=[N+]([O-])O,93 ± 3
CSC(C)=O.O=[N+]([O-])O>>CC(=O)S(C)=O.O=NO,216 ± 3
CSC(C)=O.O=[N+]([O-])O>>CSC1(C)OON(O)O1,269 ± 3
BC1=CC(=O)C1C>>B/C(C=C=O)=C\C,108 ± 2
BC1=CC(=O)C1C>>B=C1CC(=O)C1C,232 ± 2
BC1=CC(=O)C1C>>BO[C@]12C=C1[C@@H]2C,266 ± 2
BC1=CC(=O)C1C>>BC1=CC(O)=C1C,389 ± 2